Loss of methane: 6 computed examples (gas phase, no zero-point energy; closed-shell steps only; from a machine-learned potential)

(barrier; eV)
CC(C)(N=O)C1=C(S)CCC1 → C.C/C(N=O)=C1/CCCC1=S: 2.89 ± 0.09
C=CC/N=C\SC → C.C=C/C=N/C=S: 2.92 ± 0.02
CCCSC(C)(C)O → C.CCCSC(C)=O: 3.70 ± 0.02
CC[C@@H](C)SS[C@](C)(O)CN → C.CCC(C)SSC(=O)CN: 3.83 ± 0.03
CC(C)=C(C)CCC(C)C=O → C.CC(C)=C(C)CCC=C=O: 4.01 ± 0.09
CP(C)(=O)CCCCC=O → C.C/[P+]([O-])=C/CCCC=O: 4.25 ± 0.03